[3,3] sigmatropic shift: 6 computed examples (electronic energies, gas phase; closed-shell steps only; machine-learned potential)

reaction energy, barrier in kcal/mol
CC1(N=C=C=O)N=NCN1 | CC1=NN(C(=O)C#N)CN1 | -62 ± 1 | 9 ± 1
C/C(O)=C/C(N=C=O)=N/S | CC(O)(C=C=NS)OC#N | 47 ± 1 | 54 ± 1
C=COC(O)(C=O)/C=C/Br | O=CCC(Br)/C=C(/O)C=O | -22 ± 1 | 31 ± 1
C=COC(O)C=N | O=CCN/C=C\O | -3 ± 1 | 36 ± 1
C=COC(O)C=N | O=CCN/C=C/O | 0 ± 1 | 41 ± 1
O=NC1(Cl)C=CC(=S)O1 | O=N/C(Cl)=C\C1SC1=O | 12 ± 1 | 56 ± 2